Lowest calculated barriers found (gas phase, no zero-point energy; reactants and products apart; closed-shell steps only; machine-learned potential)

Start: C/N=C(/C)C1=C(C)C1

| product | barrier (kcal/mol) | reaction energy (kcal/mol) |
|---|---|---|
| C=N/C(C)=C1/CC1C | 36.1 ± 0.6 | -7.9 ± 0.6 |


Start: CCN(CC)C(C)(N)CC

| product | barrier (kcal/mol) | reaction energy (kcal/mol) |
|---|---|---|
| C=C.CCNC(C)(N)CC | 68.9 ± 0.7 | 16.8 ± 0.7 |
| C/C=C(\C)N(CC)CC.N | 77.5 ± 0.7 | 12.5 ± 0.7 |
| C.CCC(=N)N(CC)CC | 79.7 ± 0.7 | 1.2 ± 0.7 |
| CC.CCN(CC)C(C)=N | 81.5 ± 0.7 | 2.0 ± 0.7 |


Start: CS/C(N)=N/N.NC(=S)SSS

| product | barrier (kcal/mol) | reaction energy (kcal/mol) |
|---|---|---|
| CSC(=N)N(N)C(N)(S)SSS | 31.4 ± 0.8 | 8.1 ± 0.8 |
| CSC(=N)N(N)SC(N)SSS | 56.1 ± 0.8 | 11.3 ± 0.9 |
| CSC(N)N(N)SC(=N)SSS | 61.5 ± 0.9 | 16.2 ± 0.8 |


Start: C=N/C(C)=C(/C)C#N

| product | barrier (kcal/mol) | reaction energy (kcal/mol) |
|---|---|---|
| CC1=NCC1(C)C#N | 38.8 ± 0.6 | 2.7 ± 0.6 |
| CC1=C(C)C(=N)C=N1 | 90.2 ± 0.6 | -4.9 ± 0.6 |
| C=NC(=C)C(C)=C=N | 93.8 ± 0.6 | 26.4 ± 0.6 |


Start: C=C=C1CSCON1C

| product | barrier (kcal/mol) | reaction energy (kcal/mol) |
|---|---|---|
| C=C/C(CSC=O)=N\C | 32.2 ± 0.7 | -56.8 ± 0.7 |
| C=NOCSCC#CC | 49.0 ± 0.6 | 0.2 ± 0.6 |
| C=C=C(CSCO)N=C | 60.6 ± 0.6 | -28.7 ± 0.6 |


Start: FC(F)(Br)C1CN1

| product | barrier (kcal/mol) | reaction energy (kcal/mol) |
|---|---|---|
| [CH2-]/[NH+]=C/C(F)(F)Br | 45.0 ± 0.5 | 18.4 ± 0.5 |
| FC1(F)NCC1Br | 55.5 ± 0.6 | -13.0 ± 0.5 |
| FC(F)=CNCBr | 63.4 ± 0.6 | -4.6 ± 0.5 |
| FC1(F)NC1CBr | 67.5 ± 0.5 | -2.4 ± 0.5 |
| Br.FC(F)=C1CN1 | 68.2 ± 0.5 | 38.1 ± 0.5 |
| F.F[C@@]1(Br)[C@@H]2CN21 | 72.8 ± 0.6 | 32.2 ± 0.5 |
| C=NCC(F)(F)Br | 74.4 ± 0.5 | -8.1 ± 0.5 |
| F.F/C(Br)=C1\CN1 | 81.1 ± 0.5 | 33.9 ± 0.5 |
| F[C@@H]1CN[C@@]1(F)Br | 82.5 ± 0.5 | -2.9 ± 0.5 |


Start: C=C(/N=C\F)C(=N)NCO

| product | barrier (kcal/mol) | reaction energy (kcal/mol) |
|---|---|---|
| C=C(/N=C\F)C(=N)N.C=O | 24.8 ± 0.7 | 21.0 ± 0.7 |
| N=C(NCO)C1=NC(F)C1 | 48.9 ± 0.8 | 5.0 ± 0.7 |
| C=C1NC(F)N(CO)C1=N | 60.3 ± 0.7 | -16.5 ± 0.7 |
| C=NC(=N)C(=C)/N=C\F.O | 61.9 ± 0.7 | 21.0 ± 0.7 |
| C=C=NCF.N=C=NCO | 84.7 ± 0.7 | 39.7 ± 0.7 |


Start: CC(C#N)NC1(C)CC1

| product | barrier (kcal/mol) | reaction energy (kcal/mol) |
|---|---|---|
| C/C=N/C1(C)CC1.[C-]#[NH+] | 47.5 ± 0.6 | 37.8 ± 0.6 |
| CC=C=NCCC(C)=N | 70.4 ± 2.1 | 11.5 ± 0.6 |
| C[C-](C#N)[NH2+]C1(C)CC1 | 73.6 ± 0.6 | 47.1 ± 0.6 |
| C[C@@H]1N[C@]2(C)C[C@@H]2C1=N | 93.3 ± 0.7 | -1.4 ± 0.6 |
| CC1NC2(CC2)CC1=N | 94.5 ± 0.7 | 0.3 ± 0.6 |
| C.CC(C#N)N=C1CC1 | 109.2 ± 0.6 | 27.8 ± 0.6 |